Calculated barriers (gas phase, no zero-point energy; relative to separate molecules; closed-shell steps only)

CC1=[CH:3]CN[NH:4]1.ClC/[CH:2]=[CH:1]\Cl>>CC1=[N:4]NC[CH:3]1[CH:2](CCl)[CH2:1]Cl
broken N4–H5; formed C1–H5, C2–C3
barrier 1.26 ± 0.03 eV

CC1=[CH:3]CN[NH:4]1.ClC/[CH:2]=[CH:1]\Cl>>CC1=[N:4]NC[C@H:3]1[C@H:1](Cl)[CH2:2]CCl
broken N4–H5; formed C1–C3, C2–H5
barrier 1.34 ± 0.03 eV

C[C:3]1=[CH:4]CNN1.Cl/[CH:1]=C\[CH2:2]Cl>>C[C@@H:3]1NNC[C@H:4]1[C@H:1](Cl)/C=[CH:2]/Cl
broken C2–H5; formed C1–C4, H5–C3
barrier 1.63 ± 0.09 eV

C1NNC([CH3:2])=[CH:3]1.Cl/C=C\[CH2:1]Cl>>C1NNC(=[CH2:2])[CH2:3]1.Cl/C=C\[CH2:1]Cl
broken C1–H4, C2–H5; formed C1–H5, H4–C3
barrier 2.37 ± 0.03 eV


C=C(C)[CH:1](C)[C:2](C)(C)[F:3]>>C=C(C)[C:1](C)=[C:2](C)C.[FH:3]
broken C1–H4, C2–F3; formed F3–H4
barrier 2.55 ± 0.03 eV

CC(=[CH2:1])[CH:2](C)[C:3](C)(F)[CH3:4]>>CC([CH3:1])=[CH:2]C.C[C:3](F)=[CH2:4]
broken C2–C3, C4–H5; formed C1–H5
barrier 2.79 ± 0.03 eV

CC(C(C)(F)[CH3:3])[C:2](C)=[CH2:1]>>C[C@@H]1[C@](C)(F)[CH2:3][C:2]1(C)[CH3:1]
broken C3–H4; formed C1–H4, C2–C3
barrier 4.33 ± 0.03 eV


F/C=C\C[CH:1]1[NH:2][NH:3]1>>F/C=C\C[C:1]([NH2:2])=[NH:3]
broken C1–H4, N2–N3; formed N2–H4
barrier 2.01 ± 0.09 eV